Lowest calculated barriers found (gas phase, no zero-point energy; from a machine-learned potential)

C=C(C)/C(=C\OC)CC
  CC/C(C)=C(\C=O)CC   barrier 2.37 ± 0.02 eV; ΔE = -0.98 ± 0.02 eV
  COC1CCC1=C(C)C   barrier 2.84 ± 0.09 eV; ΔE = +0.16 ± 0.02 eV
  C=C(C)C1(COC)CC1   barrier 3.45 ± 0.09 eV; ΔE = +0.36 ± 0.02 eV
  CO/C=C1/CCCC1C   barrier 4.54 ± 0.02 eV; ΔE = -0.61 ± 0.02 eV